Computed reactions, easiest found (electronic energies, gas phase; reactants and products apart; closed-shell steps only; from a machine-learned potential)

product, reaction energy, barrier (kcal/mol)

Reactions of C=C(F)PC.C=CCC(N)N
CPC(C)(F)C/C=C/C(N)N	-25.9 ± 0.8	38.7 ± 0.8  (addition)
C=C(F)P(C)CCCC(N)N	-28.3 ± 0.8	46.1 ± 0.8  (addition)
CP1C[C@@H](CC(N)N)C[C@@H]1F	-45.0 ± 0.8	53.2 ± 0.8
C=C(F)PCCCCC(N)N	-21.5 ± 0.8	90.6 ± 0.8  (addition)

Reactions of C1=CC(C2CCC2)CCC1
C=C.C=CC1C=CCCC1	23.6 ± 0.4	68.4 ± 2.0  (retro-[2+2] cycloaddition)
C=C(CC)C1C=CCCC1	-5.1 ± 0.4	78.5 ± 2.0
CC/C=C/C1C=CCCC1	-4.7 ± 0.4	80.6 ± 2.0
CC/C=C\C=C\C1CCC1	16.7 ± 0.4	98.4 ± 2.0

Reactions of CN(C#CC(=N)OCCl)CCl
CN(C=C=C=N)CCl.O=CCl	7.4 ± 0.8	52.1 ± 0.8
C=O.CN(CCl)C(Cl)=C=C=N	20.6 ± 0.8	54.3 ± 0.8  (loss of formaldehyde)
CN(CCl)C(=C=C=N)OCCl	-0.1 ± 0.8	61.8 ± 0.8  ([1,3] shift of a group)
NC(=C=C1CN1CCl)OCCl	24.8 ± 0.8	71.1 ± 0.8